Isomers, calculated energies in kcal/mol (gas phase, no zero-point energy; best shapes found; from a machine-learned potential, ±0.6 kcal/mol)

isomer,energy
C[C@H]1C[C@H](N)[C@@H](O)CO1,0.0
C=C(O)[C@@H](N)C[C@H](C)O,6.0
CO[C@@H](C)C[C@H](N)C=O,14.1
CC(CCN)OCC=O,18.1
C[C@H]1C[C@H]([NH3+])[C-](O)CO1,73.5